Lowest calculated barriers found (gas phase, no zero-point energy; closed-shell steps only; from a machine-learned potential, ±3 kJ/mol)

product, reaction energy, barrier (kJ/mol)

CC1=CC(N)C(C)=CC1
C[C@@H]1C(N)=C[C@]2(C)C[C@H]12	39	280
CC1=CC[C@@H](C)[C@@H]2N[C@H]12	66	341
C/C=C/C/C(C)=C\C=N	73	447